Calculated reactions (electronic energies, gas phase; machine-learned potential, ±0.6 kcal/mol)

reactant: ClC1=C[C@@:2]2([NH2:1])[C@@H](C1)[O:3]2
product: ClC1=C[C:2](=[NH:1])C([OH:3])C1
bonds: broken N1-H4, C2-O3; formed O3-H4
barrier: 19 kcal/mol
reaction energy: -19 kcal/mol

reactant: N[C@:1]12C=C(Cl)[CH2:2][C@H:3]1[O:4]2
product: N/[C:1](=C/C(Cl)=[CH2:2])[CH:3]=[O:4]
bonds: broken C1-O4, C2-C3
barrier: 30 kcal/mol
reaction energy: -7 kcal/mol

reactant: N[C@:1]12C=C(Cl)[CH2:2][C@H:3]1O2
product: N[C:1]1=CC(Cl)=[CH:2][CH2:3]O1
bonds: broken C1-C3, C2-H4; formed C3-H4
barrier: 67 kcal/mol
reaction energy: -13 kcal/mol

reactant: N[C@@:1]12[C@@H](C[C:3](Cl)=[CH:2]1)[O:4]2
product: N[C@@:1]12[C@H]3C[C@:3]1(Cl)[C@@H:2]2[O:4]3
bonds: broken C1-O4; formed C1-C3, C2-O4
barrier: 75 kcal/mol
reaction energy: 43 kcal/mol